Calculated reactions, lowest barriers found (gas phase, no zero-point energy; reactants and products apart; machine-learned potential)

# NCC(F)(CO)PO

| product | barrier (kcal/mol) | reaction energy (kcal/mol) |
|---|---|---|
| F.NC/C(CO)=P/O | 48.7 ± 0.6 | 6.2 ± 0.6 |
| F.N/C=C(/CO)PO | 51.8 ± 0.6 | 4.5 ± 0.6 |
| NCC(CO)=[PH](O)F | 54.2 ± 0.7 | -9.2 ± 0.6 |
| F.NC/C(CO)=P\O | 58.3 ± 0.6 | 9.3 ± 0.6 |
| NCC(F)CO.O=P | 77.8 ± 0.6 | 26.2 ± 0.6 |
| C=O.NCC(F)PO | 98.7 ± 0.6 | 23.2 ± 0.6 |
| C=N.OCC(F)PO | 111.2 ± 0.7 | 28.2 ± 0.6 |

---

# CC(C)C1(Br)N=CCO1

| product | barrier (kcal/mol) | reaction energy (kcal/mol) |
|---|---|---|
| Br.CC(C)c1ncco1 | 22.5 ± 0.6 | 0.6 ± 0.7 |
| CC(C)C1=NC(Br)CO1 | 25.6 ± 0.6 | -6.8 ± 0.6 |
| CC(C)/C(Br)=N/CC=O | 63.7 ± 0.7 | 4.7 ± 0.6 |
| BrC1=NCCO1.C=CC | 68.8 ± 0.6 | 28.9 ± 0.6 |

---

# C=C=C(Cl)ONC

| product | barrier (kcal/mol) | reaction energy (kcal/mol) |
|---|---|---|
| C=CC(=O)Cl.C=N | 20.3 ± 0.6 | -55.5 ± 0.5 |
| C=C(NC)C(=O)Cl | 26.3 ± 2.1 | -79.7 ± 0.5 |

---

# C=C(O)C(C)(O)/C=C/Br

| product | barrier (kcal/mol) | reaction energy (kcal/mol) |
|---|---|---|
| C/C(O)=C\CBr.C=C=O | 49.0 ± 0.7 | 10.5 ± 0.6 |
| C/C(O)=C/CBr.C=C=O | 51.9 ± 0.6 | 9.0 ± 0.6 |
| CC(=O)C(C)(O)/C=C/Br | 57.5 ± 0.6 | -13.5 ± 0.6 |
| C[C@@]1(O)O[C@@]1(C)/C=C/Br | 58.6 ± 0.6 | 4.0 ± 0.6 |
| C=C1O[C@@H](CBr)[C@@]1(C)O | 71.2 ± 0.6 | 4.5 ± 0.6 |
| C=C(O)C(=C)/C=C/Br.O | 72.2 ± 0.7 | 12.5 ± 0.6 |

---

# O=C1[C@@H](F)[C@@]1(O)[SiH3]

| product | barrier (kcal/mol) | reaction energy (kcal/mol) |
|---|---|---|
| O=C([SiH3])/C(O)=C\F | 7.8 ± 0.5 | -31.7 ± 0.5 |
| O/C([SiH3])=C\F.[C-]#[O+] | 21.2 ± 2.1 | -26.6 ± 0.5 |
| F[SiH3].O=C1C=C1O | 31.6 ± 0.5 | -34.1 ± 0.5 |

---

# C=C1CCPO1.ClC1C=C1

| product | barrier (kcal/mol) | reaction energy (kcal/mol) |
|---|---|---|
| Cl[C@@H]1C[C@@H]1CC1=CCPO1 | 23.2 ± 0.7 | -48.0 ± 0.7 |